Isomers, calculated energies in kJ/mol (gas phase, electronic energies; best shapes found; machine-learned potential)

isomer,energy
CC(=S)COC=N,0
CC1=COCNS1,10 ± 2
C=NSC(C)C=O,31 ± 2

isomer,energy
O=CCSCSS,0
O=CCSSCS,3 ± 2
O/C=C/SSCS,28 ± 2
C1CSSCSO1,35 ± 2

isomer,energy
CS[Si@H]1SCC[C@H]1CO,0
C=C(CCS[SiH2]O)SC,19 ± 3
CSC1(CO)CCS[SiH2]1,97 ± 3
C=CC(CO)([SiH2]S)SC,178 ± 3

isomer,energy
CC1SC(=O)C1=S,0
O[C@]12S[C@H]1CC2=S,116 ± 2
C=CSC(O)=C=S,155 ± 2
OC#CSCC=S,215 ± 2
C/C=[S+]\C([O-])=C=S,224 ± 9

isomer,energy
C[C@H]1CBN(C)[C@H]1Br,0
C=CC[BH2-]/[N+](C)=C/Br,226 ± 2
BCC(C)C/N=C\Br,240 ± 2
BC[C@H](C)[C@H](Br)N=C,249 ± 2
BC[C@@H](N=C)[C@H](C)Br,251 ± 2

isomer,energy
CC[SiH2]OC(=O)ON,0
C[SiH](COC=O)ON,38 ± 2
C[Si@H]1CO[C@@H](ON)O1,60 ± 2
C[SiH2]COC(=O)ON,142 ± 2
C[SiH2]COC1(O)NO1,257 ± 2

isomer,energy
C=C1SC12C=COC2,0
S=C1CC12C=COC2,56 ± 2
C=C([S-])C1=CC=[O+]C1,61 ± 9

isomer,energy
C[C@]1(CO)S[C@@H]1CO,0
C=C(CO)C(S)CO,35 ± 2
C[C@]1(CO)OC[C@@H]1S,45 ± 2
C[C@]1([C@H](S)CO)CO1,62 ± 2

isomer,energy
CC1=CCSSCS1,0
C=C=C(C)SSCS,118 ± 2
CC#CCSSCS,120 ± 2
CC#CCSCSS,124 ± 2
CC1SCS[S+]2C[C-]12,210 ± 2

isomer,energy
CC(C=S)=C1C=C1,0
C=C(C=S)C1C=C1,20 ± 2
C1=CC1C1=CSC1,35 ± 2
S=C[C@]12C[C@@H]3[C@H]1[C@@H]32,61 ± 2